Lowest calculated barriers found (gas phase, electronic energies; reactants and products apart; closed-shell steps only)

**CC/C(Cl)=C1/OC[SiH2]1**

| product | barrier (eV) | reaction energy (eV) |
|---|---|---|
| CC=C=C1OC[SiH2]1.Cl | 3.10 ± 0.03 | 1.40 ± 0.02 |
| CC/C(Cl)=C1/[OH+]C[SiH-]1 | 3.29 ± 0.02 | 2.41 ± 0.03 |

* * *

**B/C=C(\C)C(S)=C=C**

| product | barrier (eV) | reaction energy (eV) |
|---|---|---|
| B/C=C\C.C=C=C=S | 3.34 ± 0.02 | 1.26 ± 0.02 |

* * *

**C#CC(N)C(=O)NCCC#N**

| product | barrier (eV) | reaction energy (eV) |
|---|---|---|
| C#CC(N)/C(O)=N\CCC#N | 2.25 ± 0.03 | 0.79 ± 0.03 |
| C#C[C@H]1N[C@@]1(O)NCCC#N | 2.64 ± 0.03 | 1.52 ± 0.03 |
| C#CC(N)C(=O)N=C.C=C=N | 3.05 ± 0.04 | 2.70 ± 0.03 |
| N#CCCNc1occc1N | 3.07 ± 0.03 | -0.62 ± 0.03 |
| C=C1[C@H](N)C(=O)N[C@@H]1CC#N | 3.65 ± 0.09 | -1.33 ± 0.03 |
| C=C1NC1C(=O)NCCC#N | 3.80 ± 0.03 | 0.12 ± 0.03 |
| C#CCN.N#CCCN=C=O | 3.90 ± 0.03 | 0.95 ± 0.03 |

* * *

**NCCCON**

| product | barrier (eV) | reaction energy (eV) |
|---|---|---|
| C=CCON.N | 2.99 ± 0.02 | 0.66 ± 0.02 |
| C1CNC1.NO | 3.93 ± 0.02 | 1.14 ± 0.02 |
| C=N.CCON | 4.61 ± 0.02 | 0.90 ± 0.02 |

* * *

**CC1=C(O)C(=O)C(O)C1**

| product | barrier (eV) | reaction energy (eV) |
|---|---|---|
| C/C(CC=O)=C(\O)[C]O | 3.24 ± 0.02 | 2.79 ± 0.02 |
| C[C@H]1C[C@@H]2O[C@@]1(O)C2=O | 3.34 ± 0.02 | 1.21 ± 0.02 |
| C[C@H]1C[C@@H](O)C(=O)C1=O | 3.47 ± 0.02 | 0.30 ± 0.02 |
| CC(CC=O)C(O)=C=O | 3.67 ± 0.09 | 1.55 ± 0.02 |
| CC(C)=C(O)C(=O)C=O | 4.00 ± 0.02 | 0.87 ± 0.02 |
| CC1=CC(O)C(O)=C1O | 4.39 ± 0.02 | 0.88 ± 0.02 |

* * *

**CC=C=C=NC.NC1=C(N)OC1**

| product | barrier (eV) | reaction energy (eV) |
|---|---|---|
| C/C=C\C(=N/C)C1(N)OCC1=N | 1.14 ± 0.04 | -2.39 ± 0.04 |

* * *

**CNC(=O)C(N)OC(F)(F)F**

| product | barrier (eV) | reaction energy (eV) |
|---|---|---|
| CN.N=COC(F)(F)F.[C-]#[O+] | 3.09 ± 0.03 | 1.63 ± 0.03 |
| COC(=N)C(N)OC(F)(F)F | 3.25 ± 0.03 | 0.73 ± 0.03 |
| C[NH2+]/C([O-])=C(\N)OC(F)(F)F | 3.28 ± 0.03 | 1.75 ± 0.03 |
| CN=C=O.NCOC(F)(F)F | 3.81 ± 0.03 | 0.73 ± 0.03 |

* * *

**[N-]=[N+]=NCCCCO**

| product | barrier (eV) | reaction energy (eV) |
|---|---|---|
| N#N.N=CCCCO | 1.82 ± 0.09 | -2.33 ± 0.02 |
| C=CCCO.[N-]=[N+]=N | 1.97 ± 0.02 | 0.76 ± 0.02 |
| C1CC[OH+][N-]C1.N#N | 1.98 ± 0.09 | 1.35 ± 0.02 |
| N=N/N=C/CCCO | 2.57 ± 0.02 | 0.43 ± 0.02 |
| N=N/N=C\CCCO | 2.77 ± 0.02 | 0.51 ± 0.02 |
| C=CCCN=[N+]=[N-].O | 3.07 ± 0.02 | 0.51 ± 0.02 |